Partners for C=CC(=O)CSC: lowest computed barriers found (gas phase, no zero-point energy; relative to separate molecules; products in contact; closed-shell steps only)

| partner | products | barrier (eV) | reaction energy (eV) |
|---|---|---|---|
| hydrogen bromide | C=CC(O)(Br)CSC | 0.83 ± 0.02 | -0.40 ± 0.03 |
| vinyl alcohol | CSCC1=CCCC(O)O1 | 0.93 ± 0.03 | -1.32 ± 0.03 |
| hydroxylamine | CSC/C(O)=C/CON | 1.09 ± 0.03 | -0.22 ± 0.03 |
| furan | CSCC1=CC[C@H]2OC=C[C@H]2O1 | 1.13 ± 0.04 | -0.39 ± 0.04 |
| aniline | CSCC(=O)[C@H]1C[C@@H]2C=C[C@H]1C(N)=C2 | 1.44 ± 0.04 | +0.02 ± 0.04 |
| imidazole | C=C[C@](O)(CSC)[C@@H]1C=NC=N1 | 1.60 ± 0.04 | +0.21 ± 0.04 |
| boron trifluoride | CSCC(=O)C(F)CB(F)F | 1.72 ± 0.03 | +0.76 ± 0.03 |
| hydrazine | C/C=C(\[O-])CSC.N=[NH2+] | 1.75 ± 0.09 | +1.53 ± 0.09 |
| phenol | CSCC1=CC[C@]2(O)C=CC=C[C@@H]2O1 | 1.87 ± 0.04 | +0.40 ± 0.04 |